Isomers by computed energy, kcal/mol (gas phase, electronic energies; best shapes found; machine-learned potential, ±0.6 kcal/mol)

| isomer | energy |
|---|---|
| CCN1C(CO)=CCCC1F | 0 |
| C=CC1(F)COCCN1CC | 12 |
| C=CN(CC)C(F)(C=C)CO | 25 |

---

| isomer | energy |
|---|---|
| CN(C)C1CCC(=O)N1 | 0 |
| CN(C)C1CCC(O)=N1 | 11 |
| CN(C)C(=N)CCC=O | 20 |
| CN(C)C1CC=C(O)N1 | 27 |
| CN(C)C(N)CC=C=O | 36 |
| CN(C)[C@H](N)[C@H]1CC1=O | 55 |

---

| isomer | energy |
|---|---|
| C/C=C1\NC(N)CN1C | 0 |
| C/C=C(\N)N(C)/C=C/N | 14 |
| C[C@H]1[C@H](N)[C@@H]2N(C)[C@]12N | 33 |
| C/C=C(\[NH-])[NH+](C)/C=C/N | 53 |
| C/C=C(\N)[NH+](C)/C=[C-]/N | 73 |

---

| isomer | energy |
|---|---|
| C[C@@]12CC[C@@H](CC1)CC2=N | 0 |
| C[C@@]12CC[C@@H](C=CN1)CC2 | 10 |
| CC1=CCC(CC=N)CC1 | 17 |
| CC1=CCC(/C=C/N)CC1 | 19 |

---

| isomer | energy |
|---|---|
| CCC1CNC(=O)N1 | 0 |
| NCC1CCC(=O)N1 | 6 |
| NC1CCC(=O)NC1 | 7 |
| NCC1CCC(O)=N1 | 18 |
| O[C@]12CC[C@H](CN1)N2 | 25 |
| N=C(O)CC/C=C/N | 29 |
| CCC(=O)/N=C\CN | 30 |
| NCC1CC=C(O)N1 | 33 |
| N=C(CN)CCC=O | 34 |

---

| isomer | energy |
|---|---|
| COSC(=O)C(N)(F)S | 0 |
| COS[C@]1(O)S[C@]1(N)F | 15 |
| COSC(=O)C([NH3+])(F)[S-] | 15 |

---

| isomer | energy |
|---|---|
| COc1cc(O)[nH]c1C | 0 |
| COC1=CC(O)N=C1C | 5 |
| C=C1NC(O)C=C1OC | 8 |
| C=C(NC=O)C(=C)OC | 10 |
| CO/C(=C/C=O)C(C)=N | 12 |
| C=C(N)/C(=C\C=O)OC | 16 |
| C=C1N[C@H]2C[C@]1(OC)O2 | 34 |

---

| isomer | energy |
|---|---|
| OC1=CC(=S)CC(S)S1 | 0 |
| O=C/C=C1\CC(S)SS1 | 1 |
| O[C@H]1C=C2C[C@H](SS2)S1 | 17 |
| C=C(/C=C\O)SSC=S | 19 |

---

| isomer | energy |
|---|---|
| CO/C(C=O)=C(/C)O | 0 |
| CO/C(=C\O)C(C)=O | 4 |
| C=C(O)C(C=O)OC | 11 |
| C=C(O)/C(=C/O)OC | 12 |
| COC1=C(O)CC1O | 23 |

---

| isomer | energy |
|---|---|
| C/C=C/C(C)=C\C=O | 0 |
| CC=C=C(C)/C=C\O | 20 |
| C=CC1=C(C)C1CO | 43 |